Calculated barriers for different R in [R]C#C with aniline (addition) (gas phase, electronic energies; relative to separate molecules; lowest routes found; ±3 kJ/mol)

R = carbamoyl: C#CC(N)=O.Nc1ccccc1 → C=C(C(N)=O)C1C=CC=CC1=N

| R | barrier (kJ/mol) | reaction energy (kJ/mol) |
|---|---|---|
| carboxy | 147 | -72 |
| H | 163 | -44 |
| carbamoyl | 164 | -63 |
| cyano | 147 | -51 |
| hydroxymethyl | 155 | -56 |